Loss of ethane, calculated (gas phase, electronic energies; closed-shell steps only; from a machine-learned potential)

barrier in kcal/mol
CC/C(C)=N\[OH2+] | CC.CC#[N+]O | 49.2 ± 0.4
CCP(C)/C(C)=C(\C)Br | C=C(Br)/C(C)=P/C.CC | 72.5 ± 0.6
C/C=C(\CCC)OCCl | C=CC(=C)OCCl.CC | 77.5 ± 2.1
CC#CC(O)(O)CC | CC.CC#CC(=O)O | 83.0 ± 0.3
C/C=N/C(C)(O)CC | C/C=N/C(C)=O.CC | 85.8 ± 0.6
C=C=CC(O)(CC)CBr | C=C=CC(=O)CBr.CC | 91.0 ± 0.6
CCC(F)(F)/C(C=O)=C(/C)N | CC.CC(=N)C(C=O)=C(F)F | 98.8 ± 0.8
CCC(N)CC(C)(C)C | CC.CC(C)(C)CC=N | 104.1 ± 0.6
CCC(=N)C#CN | CC.N#CC#CN | 104.3 ± 0.5